Partners for CC(=O)CCN: lowest calculated barriers found (electronic energies, gas phase; relative to separate molecules; from a machine-learned potential, ±2 kJ/mol)

barrier and reaction energy in kJ/mol
methylenetrimethylphosphorane → C=C(CCN)OP(C)(C)(C)C   53   -51
hydrogen sulfide → CC(O)(S)CCN   165   -42
dimethylamine → CN(C)C(C)(O)CCN   136   -36
hydrogen cyanide → C/C(=C/CN)OC=N   171   14